Lowest calculated barriers found (gas phase, no zero-point energy; relative to the pair in contact; products in contact; machine-learned potential, ±0.8 kcal/mol)

Reactions of FC(F)(F)Oc1ccc[nH]1.[NH4+]

| product | barrier (kcal/mol) | reaction energy (kcal/mol) |
|---|---|---|
| FC(F)(F)OC1=[NH+]CC=C1.N | 15.9 | +5.2 |
| FC(F)(F)OC1=CCC=[NH+]1.N | 18.5 | +16.9 |